Calculated relative energies of isomers, kcal/mol (electronic energies, gas phase; best shapes found; ±0.6 kcal/mol)

C=CC/N=C(/C)S  0
C=CC/N=C\SC  6
CCC1CN1C=S  10

CCC1C=COC=C1  0
C=C/C(=C\C=O)CC  3
CCC1=C[C@H]2O[C@H]2C1  10

FCCN1C=CCC1  0
CC/C=C/N=C/CF  6
FCC/N=C/C1CC1  12
CCC=C=NCCF  14
FCCNC=C1CC1  29

CC[C@H]1O[C@]1(/C=C\C=S)CF  0
CCC(O)C(=C=CC=S)CF  1
CCC1OC(CC=S)=C1CF  3
CC/C(O)=C(/CF)C1=CC1S  13
CCC1OSCC=C=C1CF  15

CC1=C2C(=N)SC2=CC1  0
CC(C)=C(C#N)C1=CS1  23
C=C(C)C(=C=N)C1=CS1  48

N[C@]12CNC(=O)[C@@]1(Cl)C2  0
N[C@]12C[C@H](Cl)C(=O)N1C2  14
N=C(CN)CC(Cl)=C=O  28
OC1=C(Cl)CC2(CN2)N1  30
NC1(CC(Cl)=C=O)CN1  42